Computed activation energies (gas phase, electronic energies; closed-shell steps only; machine-learned potential)

Reactant: CCOCC(O)OO
Product: CCOCC=O.OO
Barrier: 47.0 ± 0.3 kcal/mol

Reactant: CCOCC(O)OO
Product: CC(=O)OO.CCO
Barrier: 74.8 ± 0.3 kcal/mol

---

Reactant: C=C1OSC(C)=C1C(F)=S
Product: C=C1OSC(=C)/C1=C(/F)S
Barrier: 33.3 ± 0.7 kcal/mol

Reactant: C=C1OSC(C)=C1C(F)=S
Product: CC(=S)C1=C(F)SCC1=O
Barrier: 35.1 ± 2.1 kcal/mol

Reactant: C=C1OSC(C)=C1C(F)=S
Product: CC1=C(C(F)=S)C(=O)CS1
Barrier: 43.6 ± 2.2 kcal/mol

Reactant: C=C1OSC(C)=C1C(F)=S
Product: C=C1OSC(=C)C1=C=S.F
Barrier: 55.2 ± 0.7 kcal/mol

Reactant: C=C1OSC(C)=C1C(F)=S
Product: C=C1OS[C@H]2C[C@@]12C(F)=S
Barrier: 71.9 ± 2.1 kcal/mol

---

Reactant: CCC#CC(=S)NCN
Product: CCC#C/C(S)=N\CN
Barrier: 41.1 ± 0.6 kcal/mol

Reactant: CCC#CC(=S)NCN
Product: C=N.CCC#CC(N)=S
Barrier: 58.8 ± 0.7 kcal/mol

Reactant: CCC#CC(=S)NCN
Product: NCNC(S)=C=C1CC1
Barrier: 73.3 ± 0.7 kcal/mol

Reactant: CCC#CC(=S)NCN
Product: CCC#CC1(S)NCN1
Barrier: 78.7 ± 0.6 kcal/mol

Reactant: CCC#CC(=S)NCN
Product: NCNC1=C(C2CC2)S1
Barrier: 88.4 ± 0.7 kcal/mol